Substitution at oxygen: 12 computed examples (gas phase, no zero-point energy; relative to separate molecules; closed-shell steps only; machine-learned potential)

barrier in kcal/mol
- CS.O=[N+]([O-])/C=C/C1CCC1 → C[SH]=O.O=N/C=C/C1CCC1: 51.8 ± 0.8
- CP(C)C.O=[N+]([O-])/C=C\C(F)(F)F → CP(C)(C)=O.O=N/C=C\C(F)(F)F: 23.9 ± 2.2
- O=[N+]([O-])/C=C/CO.P → O=N/C=C/CO.O=[PH3]: 44.0 ± 2.1
- C#[N+][O-].O=[N+]([O-])/C=C\OC(F)(F)F → C#N.O=[N+]([O-])/C=C\[O+]([O-])C(F)(F)F: 76.3 ± 0.9
- CS(=O)(=O)/C=C/[N+](=O)[O-].N → CS(=O)(=O)/C=C/N=O.[NH3+][O-]: 73.4 ± 0.8
- CC(C)/C=C\[N+](=O)[O-].CP(C)C → CC(C)/C=C\N=O.CP(C)(C)=O: 33.5 ± 0.8
- CN(C)C.NC/C=C/[N+](=O)[O-] → C[N+](C)(C)[O-].NC/C=C/N=O: 62.4 ± 0.8
- COC/C=C\[N+](=O)[O-].P → COC/C=C\N=O.O=[PH3]: 44.7 ± 2.1
- C=C[N+](=O)[O-].CP(C)C → C=CN=O.CP(C)(C)=O: 31.3 ± 0.6
- N.O=[N+]([O-])/C=C\[N+](=O)[O-] → O=N/C=C\[N+](=O)[O-].[NH3+][O-]: 69.3 ± 0.7
- CS.O=[N+]([O-])/C=C/C(F)(F)F → C[SH]=O.O=N/C=C/C(F)(F)F: 45.6 ± 0.8
- C/C=C/[N+](=O)[O-].CP(C)C → C/C=C/N=O.CP(C)(C)=O: 30.5 ± 2.1